Calculated reactions, lowest barriers found (electronic energies, gas phase; products apart; closed-shell steps only)

From CCC(C)(C)SC
- C=C(C)CC.CS: Ea = 282 ± 2 kJ/mol   reaction energy 96 ± 2 kJ/mol  (loss of methanethiol)
- CC=C(C)C.CS: Ea = 288 ± 2 kJ/mol   reaction energy 92 ± 2 kJ/mol  (loss of methanethiol)
- C=S.CCC(C)C: Ea = 303 ± 9 kJ/mol   reaction energy 115 ± 2 kJ/mol
- C.CC1SC1(C)C: Ea = 374 ± 9 kJ/mol   reaction energy 53 ± 2 kJ/mol  (loss of methane)
- CSC(C)C(C)C: Ea = 379 ± 2 kJ/mol   reaction energy 6 ± 2 kJ/mol
- C.C=C(CC)SC: Ea = 382 ± 9 kJ/mol   reaction energy 80 ± 2 kJ/mol  (loss of methane)
- CSCC(C)(C)C: Ea = 390 ± 2 kJ/mol   reaction energy 0 ± 2 kJ/mol

From CCC(C)(C)c1ccc(OC)cc1
- C=C(C)CC.COc1ccccc1: Ea = 467 ± 2 kJ/mol   reaction energy 97 ± 2 kJ/mol

From CCC(C)(C)NC(C)=O
- CCC(C)(C)OC(C)=N: Ea = 295 ± 3 kJ/mol   reaction energy 67 ± 3 kJ/mol  ([1,3] shift of a group)
- C.CCC(C)(C)N=C=O: Ea = 353 ± 3 kJ/mol   reaction energy 56 ± 3 kJ/mol  (loss of methane)
- CC[C@]1(C)C[C@](C)(O)N1: Ea = 391 ± 3 kJ/mol   reaction energy 109 ± 3 kJ/mol
- CC.CC(=O)N=C(C)C: Ea = 412 ± 3 kJ/mol   reaction energy 102 ± 3 kJ/mol  (loss of ethane)

From CCC(C)(C)OC
- C=C(C)CC.CO: Ea = 278 ± 1 kJ/mol   reaction energy 74 ± 1 kJ/mol  (loss of methanol)
- CC=C(C)C.CO: Ea = 283 ± 1 kJ/mol   reaction energy 70 ± 1 kJ/mol  (loss of methanol)
- CC.[CH2-][O+]=C(C)C: Ea = 380 ± 1 kJ/mol   reaction energy 280 ± 1 kJ/mol  (loss of ethane)
- C.CC(=O)C(C)C: Ea = 400 ± 8 kJ/mol   reaction energy -21 ± 1 kJ/mol  (loss of methane)
- CCCC(C)(C)O: Ea = 449 ± 8 kJ/mol   reaction energy -49 ± 1 kJ/mol
- C=C(C)OC.CC: Ea = 463 ± 1 kJ/mol   reaction energy 77 ± 1 kJ/mol  (loss of ethane)

From CCC(C)(C)[SiH3]
- C=C(C)CC.[SiH4]: Ea = 348 ± 2 kJ/mol   reaction energy 109 ± 2 kJ/mol
- CC1(C)CC[SiH2]1.[H][H]: Ea = 353 ± 2 kJ/mol   reaction energy 123 ± 2 kJ/mol  (loss of hydrogen)
- CC1[SiH2]C1(C)C.[H][H]: Ea = 392 ± 2 kJ/mol   reaction energy 184 ± 2 kJ/mol  (loss of hydrogen)
- CCC(C)[SiH2]C: Ea = 407 ± 9 kJ/mol   reaction energy -41 ± 2 kJ/mol

From CCC(C)(C)C(C)=O
- C=C.CC(C)=C(C)O: Ea = 253 ± 1 kJ/mol   reaction energy 156 ± 1 kJ/mol  (loss of ethylene)
- C=C(O)C(C)(C)CC: Ea = 284 ± 1 kJ/mol   reaction energy 46 ± 1 kJ/mol  ([1,3] hydrogen shift)
- CC1(C)CCC1(C)O: Ea = 348 ± 9 kJ/mol   reaction energy 66 ± 1 kJ/mol
- C=C(C)CC.CC=O: Ea = 353 ± 2 kJ/mol   reaction energy 119 ± 1 kJ/mol  (loss of acetaldehyde)

From CCC(C)(C)c1ccncc1
- C=C.CC(C)=C1C=CN=CC1: Ea = 311 ± 3 kJ/mol   reaction energy 231 ± 3 kJ/mol  (loss of ethylene)
- CC1(C)CCC2C=NCC=C21: Ea = 417 ± 3 kJ/mol   reaction energy 72 ± 3 kJ/mol

From CCC(C)(C)C=O
- C=C.CC(C)=CO: Ea = 249 ± 1 kJ/mol   reaction energy 144 ± 1 kJ/mol  (loss of ethylene)
- CCC(=O)C(C)C: Ea = 302 ± 1 kJ/mol   reaction energy -22 ± 1 kJ/mol
- C=O.CC=C(C)C: Ea = 303 ± 1 kJ/mol   reaction energy 126 ± 1 kJ/mol  (loss of formaldehyde)
- C=C(C)CC.C=O: Ea = 335 ± 1 kJ/mol   reaction energy 130 ± 1 kJ/mol  (loss of formaldehyde)
- CCC(C)C.[C-]#[O+]: Ea = 354 ± 1 kJ/mol   reaction energy 7 ± 1 kJ/mol  (loss of carbon monoxide)
- C[C@H]1[C@H](O)C1(C)C: Ea = 357 ± 8 kJ/mol   reaction energy 77 ± 1 kJ/mol
- C.CCC(C)=C=O: Ea = 363 ± 1 kJ/mol   reaction energy 91 ± 1 kJ/mol  (loss of methane)
- CC1(C)CCC1O: Ea = 378 ± 1 kJ/mol   reaction energy 51 ± 1 kJ/mol
- CCOC=C(C)C: Ea = 388 ± 8 kJ/mol   reaction energy 69 ± 1 kJ/mol  ([1,3] shift of a group)
- CC/C(C)=C\OC: Ea = 415 ± 8 kJ/mol   reaction energy 84 ± 1 kJ/mol  ([1,3] shift of a group)